Lowest calculated barriers found (electronic energies, gas phase)

# C1=CC2(CO2)OC=N1

| product | barrier (kcal/mol) | reaction energy (kcal/mol) | kind |
|---|---|---|---|
| O=C/N=C\C=C1/CO1 | 32.5 ± 0.6 | 16.3 ± 0.6 | ring opening |
| O=C/N=C\C=C1\CO1 | 36.0 ± 0.6 | 16.5 ± 0.6 | ring opening |
| C1=NC2OCC(=C1)O2 | 49.8 ± 0.6 | 29.6 ± 0.6 | [1,5] shift of a group |
| O=CC1=CCN=CO1 | 115.3 ± 2.1 | -16.4 ± 0.6 |  |